Calculated relative energies of isomers, kcal/mol (electronic energies, gas phase; best shapes found; ±0.6 kcal/mol)

| isomer | energy |
|---|---|
| C[C@H]1OC[C@@H](OCN)O1 | 0 |
| CC(OCN)OCC=O | 10 |
| C=COC(CO)OCN | 18 |

| isomer | energy |
|---|---|
| C/C=C/SC(=O)C(C)=S | 0 |
| CC(=S)C(=O)C(C)C=S | 5 |
| CC(=C=O)SC(C)C=S | 11 |